Ring closure (ring of 6), calculated reaction energy and barrier (gas phase, no zero-point energy; from a machine-learned potential)

(reaction energy, barrier; kJ/mol)
C#CCCC(=O)/C=C(/O)C#CC | C#CCCC1=CC(O)=C=C(C)O1 | 22 ± 2 | 73 ± 2
C/C=C/C=C(\C=N\C)SS | CC1C=CC(SS)=CN1C | -53 ± 3 | 87 ± 3
C#C/C(O)=C\C(=O)CCN | NCCC1=CC(O)=C=CO1 | 18 ± 3 | 90 ± 3
O=C(/C=C(/O)c1cccs1)CO | OCC1=CC(O)=C2SC=CC2O1 | 82 ± 4 | 126 ± 4
C=C/C(=N\C(=C)C)OC | COC1=CCCC(C)=N1 | -56 ± 3 | 134 ± 3
CC(=C=C=O)C=C=O | Cc1c#coc(=O)c1 | 148 ± 2 | 151 ± 2